Calculated reaction energies (gas phase, no zero-point energy; reactants and products apart; closed-shell steps only)

Reactions of CCOC(C)(O)C(=S)C#CN
- CCOC(C)=O.NC=C=C=S: energy change -9.3 ± 0.8 kcal/mol
- CCOC(C)(O)C(S)=C=C=N: energy change +7.7 ± 0.8 kcal/mol
- CC(=O)C(=S)C#CN.CCO: energy change +14.1 ± 0.8 kcal/mol
- C[C@@]1(O)OCC[C@@H](N)C2=C1S2: energy change +7.9 ± 0.8 kcal/mol
- CCOC(C)(O)C1=C(C=N)S1: energy change +16.4 ± 0.8 kcal/mol


Reactions of CC[C@@]1(F)CCO[C@]1(O)OC
- CCC(F)(CCO)C(=O)OC: energy change -6.8 ± 0.8 kcal/mol
- CCC1(F)CCOC1=O.CO: energy change +3.2 ± 0.8 kcal/mol
- C/C=C1\CCOC1(O)OC.F: energy change +13.4 ± 0.8 kcal/mol
- C=CC(F)(CC)C(O)(O)OC: energy change +9.6 ± 0.8 kcal/mol


Reactions of CC(Br)(C#N)SN
- CC(N)(C#N)SBr: energy change -6.1 ± 0.5 kcal/mol
- CC1(SN)N=C1Br: energy change +38.0 ± 0.5 kcal/mol
- CC(=C=NBr)SN: energy change +39.0 ± 0.5 kcal/mol
- CC1(Br)SNC1=N: energy change +14.6 ± 0.5 kcal/mol


Reactions of C[C@@]12C[C@@H](N[C@@H]1Cl)N2
- C[C@]12C=N[C@H](C1)N2.Cl: energy change +24.1 ± 0.6 kcal/mol
- C=CNC(Cl)C(C)=N: energy change -8.2 ± 0.6 kcal/mol
- C=C(C)C(Cl)NC=N: energy change -10.9 ± 0.6 kcal/mol
- C[C@@]1(N)CC=N[C@@H]1Cl: energy change -19.9 ± 0.6 kcal/mol


Reactions of NC(F)CBr
- F.N/C=C\Br: energy change +16.4 ± 0.3 kcal/mol
- F.N=CCBr: energy change +17.0 ± 0.3 kcal/mol
- F.N/C=C/Br: energy change +20.2 ± 0.3 kcal/mol
- Br.CC(=N)F: energy change +9.5 ± 0.4 kcal/mol
- [NH3+]C(F)[CH-]Br: energy change +67.5 ± 0.4 kcal/mol


Reactions of CNC(=O)C1NN1
- CN/C([O-])=C\[NH+]=N: energy change +5.8 ± 0.5 kcal/mol
- CN[C@@]1(O)[C@@H]2NN21: energy change +44.1 ± 0.5 kcal/mol
- C/N=C(/O)C1NN1: energy change +16.9 ± 0.5 kcal/mol
- CNC(O)=C1NN1: energy change +41.9 ± 0.5 kcal/mol
- CNC(=O)/C=N/N: energy change -17.4 ± 0.5 kcal/mol


Reactions of C=C1CC=NC1.N=C=NCF
- C=C1CC=[N+](C(=N)[N-]CF)C1: energy change +1.1 ± 0.8 kcal/mol
- C=C1C=NC(C(=N)NCF)C1: energy change -32.3 ± 0.8 kcal/mol
- CC1(N=C=NCF)CC=NC1: energy change -20.9 ± 0.8 kcal/mol


Reactions of C=C[C@@]1(C)N[C@@H](OC)O1
- C=CC(C)=N.COC=O: energy change -12.5 ± 0.6 kcal/mol
- C=CC(C)=O.COC=N: energy change -6.0 ± 0.6 kcal/mol


Reactions of C=C(CC)C(C)OCO
- C/C=C(\C)CC.O=CO: energy change -9.4 ± 0.4 kcal/mol
- C=C(CC)C(C)O.C=O: energy change +19.2 ± 0.4 kcal/mol
- C=CC(=C)CC.OCO: energy change +14.8 ± 0.4 kcal/mol
- CC[C@@H]1COCO[C@H]1C: energy change -10.2 ± 0.4 kcal/mol
- C=C(CC)C(C)=O.CO: energy change +7.0 ± 0.4 kcal/mol


Reactions of CC1(F)CN1S.O=C1C2NP12
- CC1(F)C[N+]1([S-])C(=O)C1NP1: energy change -25.1 ± 0.8 kcal/mol


Reactions of C/C=N/SN=C1CCC1
- CC#N.[S-][NH+]=C1CCC1: energy change +6.2 ± 0.6 kcal/mol
- CC1N=S=NC12CCC2: energy change +0.7 ± 0.7 kcal/mol


Reactions of CC/C=C(/C)Br.CN1C/C1=C/Br
- CC[C@@H]1[C@@H](Br)/C(=N\C)C[C@]1(C)Br: energy change -70.5 ± 0.8 kcal/mol